Easiest reactions found, calculated (gas phase, no zero-point energy; products apart)

Reactions of C/N=C(/N)C(C)S
1. CNC(=N)C(C)S; ΔE = -4 ± 1 kcal/mol; barrier 45 ± 1 kcal/mol  ([1,3] hydrogen shift)
2. C/N=C1\SC1C.N; ΔE = +23 ± 1 kcal/mol; barrier 51 ± 1 kcal/mol  (loss of ammonia)
3. C=C/C(N)=N\C.S; ΔE = +20 ± 1 kcal/mol; barrier 72 ± 2 kcal/mol  (loss of hydrogen sulfide)
4. CCS.CN=C=N; ΔE = +21 ± 1 kcal/mol; barrier 91 ± 1 kcal/mol

* * *

Reactions of C=C[C@H]1[C@H]([C@@H](N)Cl)N1C
1. C=C[C@H]1[C@H](C=N)N1C.Cl; ΔE = +14 ± 1 kcal/mol; barrier 23 ± 1 kcal/mol  (loss of hydrogen chloride)
2. C=C[CH-]/[N+](C)=C\C(N)Cl; ΔE = +8 ± 1 kcal/mol; barrier 35 ± 1 kcal/mol  (ring opening)
3. C/C=C\C(=N/C)C(N)Cl; ΔE = -23 ± 1 kcal/mol; barrier 51 ± 2 kcal/mol
4. C=[C-]C1C(C(N)Cl)[NH+]1C; ΔE = +63 ± 1 kcal/mol; barrier 67 ± 1 kcal/mol  ([1,3] hydrogen shift)